Isomers, calculated energies in kcal/mol (gas phase, no zero-point energy; best shapes found; from a machine-learned potential, ±0.5 kcal/mol)

C=CC(=C)/C=C/Cl  0.0
C=C1C(C)=CC1Cl  4.2
C=C=C(C)/C=C/Cl  10.0
C#C/C(C)=C\CCl  10.8
C=C1C/C1=C\CCl  27.5